Computed reactant, transition state and product (gas phase, no zero-point energy; machine-learned potential, ±0.6 kcal/mol)

C=CC(SC)C(C)(C)P → C/C=C/C(C)(C)P.C=S

Reactant (Å):
C 1.70 2.14 -0.14
C 0.50 1.57 -0.28
C 0.15 0.23 0.29
S -1.02 0.46 1.68
C 0.07 1.31 2.83
C -0.44 -0.76 -0.74
C -0.56 -2.15 -0.12
C 0.52 -0.83 -1.93
P -2.07 -0.12 -1.39
H 2.50 1.64 0.38
H 1.90 3.12 -0.55
H -0.30 2.08 -0.80
H 1.05 -0.23 0.71
H 0.46 2.22 2.40
H -0.53 1.56 3.71
H 0.89 0.66 3.14
H -1.23 -2.15 0.74
H 0.42 -2.50 0.21
H -0.94 -2.86 -0.85
H 0.58 0.11 -2.47
H 0.20 -1.61 -2.63
H 1.53 -1.08 -1.59
H -2.91 -0.62 -0.36
H -2.31 -1.24 -2.24

Transition state (Å), 42.1 kcal/mol above it:
C 1.39 2.21 0.70
C 0.56 1.45 -0.17
C 0.43 0.09 0.03
S -0.86 0.24 1.94
C -0.06 1.41 2.83
C -0.34 -0.83 -0.89
C -0.51 -2.21 -0.27
C 0.48 -0.98 -2.18
P -1.98 -0.06 -1.39
H 2.33 1.75 1.00
H 1.47 3.27 0.53
H -0.19 1.96 -0.76
H 1.26 -0.41 0.54
H 0.74 2.06 1.79
H -0.61 2.30 3.10
H 0.72 1.11 3.52
H -1.12 -2.18 0.64
H 0.46 -2.63 0.00
H -0.99 -2.89 -0.97
H 0.60 -0.02 -2.69
H 0.01 -1.68 -2.86
H 1.48 -1.35 -1.94
H -2.75 -0.51 -0.29
H -2.37 -1.13 -2.22

Product (Å), at +22.9 kcal/mol:
C 1.29 2.24 0.86
C 0.41 1.41 -0.02
C 0.67 0.14 -0.33
S -1.27 0.07 2.65
C -0.71 1.11 3.74
C -0.13 -0.78 -1.21
C -0.33 -2.12 -0.49
C 0.65 -1.03 -2.51
P -1.76 -0.00 -1.69
H 2.14 1.67 1.22
H 1.67 3.12 0.32
H -0.48 1.89 -0.41
H 1.57 -0.32 0.08
H 0.74 2.61 1.72
H -1.15 2.10 3.87
H 0.13 0.87 4.38
H -0.89 -1.99 0.43
H 0.64 -2.55 -0.24
H -0.86 -2.83 -1.13
H 0.79 -0.10 -3.06
H 0.13 -1.74 -3.15
H 1.63 -1.44 -2.28
H -2.44 -0.20 -0.47
H -2.30 -1.17 -2.29

Bond lengths, start to saddle to product (Å; atoms in order): C3-S4 1.83, 2.31, 3.55; C5-H14 1.09, 1.47, 2.90; C1-H14 2.82, 1.28, 1.09


O[C@@H]1SC[C@@H](O)NS1 → NSC(O)SCC=O

Reactant (Å):
O -1.37 1.68 1.49
C -1.00 0.62 0.64
C -0.06 -0.34 1.36
S 0.40 -1.76 0.35
C 1.24 -0.98 -1.07
O 0.72 -1.51 -2.26
S 1.19 0.82 -0.94
N -0.42 1.11 -0.60
H -0.69 2.35 1.41
H -1.93 0.09 0.41
H -0.58 -0.75 2.22
H 0.82 0.19 1.71
H 2.30 -1.23 -1.06
H -0.23 -1.61 -2.13
H -1.03 1.07 -1.40

Transition state (Å), 42.5 kcal/mol above it:
O -1.39 1.65 1.35
C -1.04 0.53 0.72
C -0.08 -0.37 1.48
S 0.58 -1.75 0.51
C 1.16 -0.90 -0.99
O 0.28 -1.09 -2.07
S 1.42 0.87 -0.74
N -0.25 1.24 -0.46
H -0.59 2.10 0.28
H -1.84 -0.06 0.24
H -0.63 -0.84 2.29
H 0.73 0.22 1.89
H 2.15 -1.30 -1.23
H -0.37 -1.75 -1.79
H -0.77 1.20 -1.33

Product (Å), at +4.8 kcal/mol:
O -1.81 0.76 0.86
C -1.41 -0.35 1.14
C -0.05 -0.60 1.73
S 0.92 -1.75 0.73
C 0.94 -0.88 -0.87
O -0.27 -0.91 -1.52
S 1.54 0.87 -0.68
N 0.13 1.66 -1.23
H -0.39 2.09 -0.48
H -2.03 -1.24 0.96
H -0.18 -1.12 2.69
H 0.47 0.34 1.87
H 1.71 -1.42 -1.43
H -0.55 0.02 -1.62
H 0.33 2.29 -1.99

Bond lengths, start to saddle to product (Å; atoms in order): O1-H9 0.96, 1.41, 2.36; C2-N8 1.45, 1.58, 3.46; N8-H9 2.37, 1.18, 1.01